Lowest calculated barriers found (electronic energies, gas phase; relative to separate molecules; products apart, ions in contact; closed-shell steps only)

Reactions of C/C([O-])=C/[NH+]=N\C=O.CSC(O)Cl
→ C/C(O)=C/N/N=C\[O-].C/[S+]=C(\O)Cl: ΔE +48.8 ± 2.2 kcal/mol, barrier 56.0 ± 2.2 kcal/mol


Reactions of C=CO[C@@H](C)[C@H](S)CC
→ CC[C@H]1S[C@@H](C)O[C@H]1C: ΔE -20.8 ± 0.6 kcal/mol, barrier 45.2 ± 0.6 kcal/mol
→ C/C=C(\S)CC.CC=O: ΔE +4.5 ± 0.6 kcal/mol, barrier 48.6 ± 0.7 kcal/mol
→ C=CC(S)CC.CC=O: ΔE +8.3 ± 0.6 kcal/mol, barrier 48.8 ± 0.7 kcal/mol
→ C=CO/C(C)=C\CC.S: ΔE +18.9 ± 0.6 kcal/mol, barrier 71.9 ± 0.6 kcal/mol
→ C=COC(C)/C=C/C.S: ΔE +20.1 ± 0.6 kcal/mol, barrier 74.4 ± 0.7 kcal/mol
→ C[C@H]1[C@@H](S)[C@H](C)O[C@@H]1C: ΔE -19.2 ± 0.6 kcal/mol, barrier 91.8 ± 0.6 kcal/mol


Reactions of CNC(=O)/C(=C/S)CCO
→ C=C(CS)C(=O)NC.C=O: ΔE +24.4 ± 0.7 kcal/mol, barrier 50.5 ± 0.7 kcal/mol
→ CN/C(O)=C1\CCOC1S: ΔE +18.4 ± 0.7 kcal/mol, barrier 56.2 ± 0.7 kcal/mol
→ C=C/C(=C\S)C(=O)NC.O: ΔE +12.9 ± 0.7 kcal/mol, barrier 64.2 ± 0.7 kcal/mol
→ CN/C(O)=C(\C=S)CCO: ΔE +12.9 ± 0.7 kcal/mol, barrier 66.0 ± 0.7 kcal/mol
→ C=C(C=S)C(=O)NC.CO: ΔE +29.2 ± 0.7 kcal/mol, barrier 67.0 ± 0.7 kcal/mol
→ CN=C=O.OCC/C=C\S: ΔE +24.2 ± 0.7 kcal/mol, barrier 72.2 ± 0.7 kcal/mol
→ C=O.CNC(=O)/C(C)=C/S: ΔE +21.5 ± 0.7 kcal/mol, barrier 95.4 ± 0.7 kcal/mol


Reactions of C=C(N)C(/N=C/C)=C(\C)NO
→ C=C(N)/C(=N/C(C)O)C(C)=N: ΔE -37.8 ± 0.8 kcal/mol, barrier 35.1 ± 0.8 kcal/mol
→ C/C(=[NH+]\O)C1=C(N)CC(C)[N-]1: ΔE +21.7 ± 2.2 kcal/mol, barrier 38.1 ± 0.8 kcal/mol
→ C[C@@H]1CC(=N)C([C@@H](C)NO)=N1: ΔE -18.1 ± 0.8 kcal/mol, barrier 74.5 ± 2.1 kcal/mol
→ C=C(N)[C@@]1(/N=C/C)C[C@H]1NO: ΔE +18.6 ± 0.8 kcal/mol, barrier 78.6 ± 2.2 kcal/mol